Dissociation, calculated (gas phase, no zero-point energy; products in contact)

barrier, reaction energy in kJ/mol
- NON1CCCC(Cl)=N1 → ClC1=[N+]=NCCC1.N[O-]: 111 ± 9, 93 ± 9
- C#CC(N)([SiH3])OC(=S)C=O → C#CC(=[NH2+])[SiH3].O=CC(=O)[S-]: 32 ± 3, 29 ± 3
- C=C(N)ON1C(COC)N1C → C=C(N)[O-].COCC1N=[N+]1C: 68 ± 9, 28 ± 9
- C[C@H]1N=CCNN[C@@]1(N)Cl → CC1N=CCNNC1=[NH2+].[Cl-]: 33 ± 3, -54 ± 3
- CSC(N)SC(F)=S → CSC=[NH2+].FC(=S)[S-]: 114 ± 3, 71 ± 3
- CC(C)C(=C=S)OCS → C=[SH+].CC(C)C([O-])=C=S: 206 ± 9, 189 ± 9